Calculated reaction energies (gas phase, no zero-point energy; reactants and products apart; machine-learned potential, ±0.8 kcal/mol)

product, reaction energy (kcal/mol)

CC(=O)CC1CN1.CNC
CN(C)[C@@](C)(O)C[C@@H]1CN1	-9.4  (addition)
CC(=O)N(C)C.CC1CN1	-14.2
C.CN(C)C(=O)CC1CN1	-16.8

CBC.c1coc(C2CN2)c1
CB(C)[C@@H]1C=C[C@@H]([C@@H]2CN2)O1	-11.0  (addition)
C[BH-](C)/[NH+]=C(/C)c1ccco1	-46.0

CBC.N#Cc1ccc(C2CN2)cc1
CB(C)[C@@H]1C=C([C@@H]2CN2)CC=C1C#N	-0.2  (addition)
CBC[C@@H]1C=C([C@H]2CN2)CC=C1C#N	12.0  (addition)